Computed reactions, easiest found (gas phase, electronic energies; reactants and products apart; closed-shell steps only; from a machine-learned potential, ±0.6 kcal/mol)

Reactions of CC(=C=CS)N(C)N

| product | barrier (kcal/mol) | reaction energy (kcal/mol) | kind |
|---|---|---|---|
| C/C(=C/C=S)N(C)N | 41 | -18 | [1,3] hydrogen shift |
| C#CC(=C)N(C)N.S | 52 | +22 | loss of hydrogen sulfide |

Reactions of C=C(C)NNC.CCC(C)P

| product | barrier (kcal/mol) | reaction energy (kcal/mol) | kind |
|---|---|---|---|
| CNN[C@@H](C)C[C@H](C)[C@H](C)P | 97 | -15 | addition |